Addition, calculated (gas phase, electronic energies; relative to the pair in contact; machine-learned potential)

(reaction energy, barrier; kcal/mol)
C#CCOC(=O)OC.C=C[O-] → C#CCOC([O-])(OC)OC=C: 0.1 ± 0.4, 2.0 ± 0.4
CC(=O)[O-].COC(=O)OCBr → C=C([O-])OC(O)(OC)OCBr: 29.7 ± 0.8, 38.3 ± 0.8
C=[O+]C.CC#CCOC(=O)OC → CC#CC(COC)O/C(O)=[O+]/C: -24.1 ± 0.5, 40.8 ± 0.5
C=[O+]C.COCOC(=O)OC → COC[O+](C)COC(=O)OC: -9.1 ± 0.4, 2.9 ± 0.4
COC(=O)OCCCO.[BH4-] → [BH3-]C(O)(OC)OCCCO: -8.6 ± 0.7, 46.1 ± 0.7
C=[O+]C.COC(=O)OCOC(C)=O → C=[O+]COC(C)OCOC(=O)OC: 20.7 ± 0.5, 36.7 ± 0.5
COC(=O)OC.[O-]O → COC(O)(OC)O[O-]: 1.3 ± 0.3, 31.6 ± 0.3
COC(=O)OCOC(C)=O.[CH2-]C#N → COC([O-])(CC#N)OCOC(C)=O: -18.8 ± 0.9, 4.7 ± 0.9
COC(=O)OCBr.C[C+](C)C → C/[O+]=C(/OCBr)OCC(C)C: -9.0 ± 0.8, 20.0 ± 0.8
COC(=O)OCO.[CH2-]C#N → CO[C-](OCO)OCC#N: 41.5 ± 0.8, 52.4 ± 0.7